Calculated reactions, lowest barriers found (gas phase, electronic energies; reactants and products apart; closed-shell steps only; machine-learned potential)

From B[C@@]12C[C@@H]1C2.CPC=C=S

| product | barrier (kcal/mol) | reaction energy (kcal/mol) | kind |
|---|---|---|---|
| CP[C@H](B[C@@]12C[C@@H]1C2)C=S | 9 ± 1 | -33 ± 1 | addition |
| B[C@]12C[C@H]1[C@H]2[C@@H](S)/C=P/C | 54 ± 1 | -18 ± 1 |  |


From CC1(C(=O)O)COC1=O

| product | barrier (kcal/mol) | reaction energy (kcal/mol) | kind |
|---|---|---|---|
| C=C(C)C(=O)O.O=C=O | 38 ± 1 | -18 ± 1 | retro-[2+2] cycloaddition |
| CC1=C(O)OC1.O=C=O | 39 ± 1 | 26 ± 1 | loss of carbon dioxide |
| CC(=C=O)CO.O=C=O | 41 ± 1 | 11 ± 1 | loss of carbon dioxide |
| C=O.CC(=C=O)C(=O)O | 60 ± 1 | 29 ± 1 | retro-[2+2] cycloaddition |
| CC1COC1=O.O=C=O | 76 ± 1 | -7 ± 1 | loss of carbon dioxide |


From CC/C(F)=C\C(C)NC

| product | barrier (kcal/mol) | reaction energy (kcal/mol) | kind |
|---|---|---|---|
| C=C/C=C(/F)CC.CN | 71 ± 1 | 17 ± 1 | loss of methylamine |
| C=N[C@H](C)C[C@@H](F)CC | 71 ± 1 | -5 ± 1 |  |
| CCC#CC(C)NC.F | 74 ± 1 | 25 ± 1 | loss of hydrogen fluoride |
| CC[C@H](F)[C@@H]1C[C@H]1NC | 89 ± 2 | 8 ± 1 |  |
| C/C=N/C.C=C(F)CC | 90 ± 1 | 15 ± 1 |  |
| CC[C@]1(F)CN[C@@H](C)C1 | 97 ± 1 | -21 ± 1 |  |
| CC[C@]1(F)CN[C@H](C)C1 | 105 ± 1 | -20 ± 1 |  |